Lowest calculated barriers found (gas phase, electronic energies; products apart; ±3 kJ/mol)

reactant: O=[N+]([O-])Cc1cccc(B(O)O)c1
product: C=C1C=C(B(O)O)C=CC1ON=O
barrier: 229 kJ/mol
reaction energy: 134 kJ/mol

reactant: O=[N+]([O-])Cc1cccc(B(O)O)c1
product: O=NOCc1cccc(B(O)O)c1
barrier: 255 kJ/mol
reaction energy: 11 kJ/mol

reactant: O=[N+]([O-])Cc1cccc(B(O)O)c1
product: [O-]/[N+](O)=C\c1cccc(B(O)O)c1
barrier: 268 kJ/mol
reaction energy: 33 kJ/mol

reactant: O=[N+]([O-])Cc1cccc(B(O)O)c1
product: [O-]/[N+](O)=C/c1cccc(B(O)O)c1
barrier: 285 kJ/mol
reaction energy: 48 kJ/mol

reactant: O=[N+]([O-])Cc1cccc(B(O)O)c1
product: C=[N+]([O-])Oc1cccc(B(O)O)c1
barrier: 380 kJ/mol
reaction energy: 108 kJ/mol


reactant: CCONC1(Cl)CC1=O
product: C=C(O)/C(Cl)=N/OCC
barrier: 82 kJ/mol
reaction energy: -141 kJ/mol

reactant: CCONC1(Cl)CC1=O
product: CCO.N=C(Cl)C=C=O
barrier: 169 kJ/mol
reaction energy: -215 kJ/mol

reactant: CCONC1(Cl)CC1=O
product: CCO/N=C1\CC1=O.Cl
barrier: 189 kJ/mol
reaction energy: 65 kJ/mol


reactant: Cc1cccc(S(C)=O)c1
product: [CH2-][S+](O)c1cccc(C)c1
barrier: 212 kJ/mol
reaction energy: 125 kJ/mol

reactant: Cc1cccc(S(C)=O)c1
product: CC1=C[C-]2C=CC1O[S+]2C
barrier: 361 kJ/mol
reaction energy: 323 kJ/mol